Isomers by computed energy, kJ/mol (gas phase, no zero-point energy; best shapes found; machine-learned potential, ±3 kJ/mol)

| isomer | energy |
|---|---|
| C[C@]1(N)C[C@H](CN)C(=N)N1 | 0 |
| CC(N)(N)CC(C#N)CN | 37 |
| CC(N)(N)C/C=C(/N)C=N | 78 |
| CC(N)(N)C[C@H]1C(=N)[C@@H]1N | 197 |